Computed reactions, easiest found (electronic energies, gas phase; relative to separate molecules; products apart, ions in contact; closed-shell steps only)

# CC(F)OCl
* CC(O)(F)Cl, reaction energy -194 ± 1 kJ/mol   barrier 238 ± 2 kJ/mol
* C=COCl.F, reaction energy +91 ± 1 kJ/mol   barrier 261 ± 1 kJ/mol  (loss of hydrogen fluoride)
* C=CF.OCl, reaction energy +115 ± 1 kJ/mol   barrier 286 ± 2 kJ/mol
* CC(Cl)OF, reaction energy +177 ± 1 kJ/mol   barrier 318 ± 2 kJ/mol
* FCCOCl, reaction energy +49 ± 1 kJ/mol   barrier 414 ± 2 kJ/mol

# C=C=C/C=C/N.O/N=c1\ccnns1
* C=C1C=C[C@H](N)[C@@H]2/C(=N\O)SN=N[C@H]12, reaction energy -212 ± 4 kJ/mol   barrier 49 ± 4 kJ/mol  ([4+2] cycloaddition)
* C=C1C=CC(N)N2C=C/C(=N\O)SN12, reaction energy -192 ± 4 kJ/mol   barrier 55 ± 4 kJ/mol  ([4+2] cycloaddition)

# NC(N)=C=O
* NC([O-])=C=[NH2+], reaction energy -6 ± 2 kJ/mol   barrier 139 ± 1 kJ/mol  ([1,2] shift of a group)
* N=CN.[C-]#[O+], reaction energy -87 ± 1 kJ/mol   barrier 299 ± 1 kJ/mol  (loss of carbon monoxide)

# C1=C2CNCC12.Cn1[pH]ccc1=S
* CN1P=C[C@H]([C@@]23CNC[C@@H]2C3)C1=S, reaction energy -295 ± 4 kJ/mol   barrier 10 ± 4 kJ/mol  (addition)

# C[S+](C(=O)CC(F)F)C(C)(C)C
* C[S+](CC(F)F)C(C)(C)C.[C-]#[O+], reaction energy +2 ± 4 kJ/mol   barrier 312 ± 4 kJ/mol  (loss of carbon monoxide)
* C.C=[S+]C(C)(C)C(=O)CC(F)F, reaction energy +116 ± 4 kJ/mol   barrier 455 ± 4 kJ/mol  (loss of methane)

# CC(CN(C)S)/N=C/O
* CC(CN(C)S)NC=O, reaction energy -54 ± 3 kJ/mol   barrier 155 ± 3 kJ/mol  ([1,3] hydrogen shift)

# CCCCC(O)(Br)Br
* Br.CCCCC(=O)Br, reaction energy +2 ± 3 kJ/mol   barrier 143 ± 2 kJ/mol  (loss of hydrogen bromide)
* Br.CCC/C=C(\O)Br, reaction energy +87 ± 3 kJ/mol   barrier 173 ± 2 kJ/mol  (loss of hydrogen bromide)
* Br.CCC/C=C(/O)Br, reaction energy +87 ± 3 kJ/mol   barrier 177 ± 2 kJ/mol  (loss of hydrogen bromide)
* CCCC(O)(Br)CBr, reaction energy -8 ± 2 kJ/mol   barrier 297 ± 3 kJ/mol
* CCCC=C(Br)Br.O, reaction energy +79 ± 2 kJ/mol   barrier 353 ± 2 kJ/mol  (loss of water)
* CCCC.O=C(Br)Br, reaction energy +45 ± 2 kJ/mol   barrier 371 ± 2 kJ/mol

# CCC1CNN1.CO/N=C/SN
* CCC1CN[NH+]1C([N-]OC)SN, reaction energy +116 ± 4 kJ/mol   barrier 117 ± 4 kJ/mol  (addition)
* CC[C@H]1CNN1[C@@H](NOC)SN, reaction energy -38 ± 4 kJ/mol   barrier 176 ± 4 kJ/mol  (addition)
* CC[C@H]1CN([C@H](NOC)SN)N1, reaction energy -48 ± 4 kJ/mol   barrier 190 ± 4 kJ/mol  (addition)